Calculated reactions, lowest barriers found (gas phase, electronic energies; reactants and products apart; closed-shell steps only; from a machine-learned potential)

product, reaction energy, barrier (eV)

# C1NC2CP12
C=PCC=N	-0.33 ± 0.02	1.17 ± 0.02
C1=CPCN1	-0.85 ± 0.02	1.24 ± 0.02
C1=PCNC1	-0.68 ± 0.02	1.52 ± 0.02
C1=NCPC1	-1.05 ± 0.02	2.08 ± 0.02
CP1=CNC=1	1.15 ± 0.02	3.20 ± 0.02
CP1C=NC1	-0.25 ± 0.02	3.25 ± 0.02

# CCC(S)(Br)OCC(C)=S
Br.CCC(=S)OCC(C)=S	0.17 ± 0.03	0.95 ± 0.03
CC(=S)CO.CCC(=S)Br	0.47 ± 0.03	1.99 ± 0.03
CCC(S)(Br)O/C=C(\C)S	0.08 ± 0.03	2.43 ± 0.03
C=C(S)COC(S)(Br)CC	0.19 ± 0.03	2.63 ± 0.03
C/C=C(/Br)OCC(C)=S.S	0.96 ± 0.03	2.68 ± 0.03
C.CCC1(Br)OCC(=S)S1	-0.27 ± 0.03	3.17 ± 0.03

# C=C(P)CO.CN[C@H]1N[C@H]1C
C[C@@H]1N[C@@H]1N(C)C[C@@H](P)CO	-0.76 ± 0.03	2.14 ± 0.03

# C[C@@H]1[C@H]2[C@@H](F)[C@H]12
C/C=C/C=C/F	-1.23 ± 0.02	1.80 ± 0.02
C[C@H]1C=C[C@@H]1F	-0.79 ± 0.02	2.39 ± 0.02

# C=C1C=NC(CC)CC1
C=C.C=C1CCC=NC1	1.38 ± 0.03	2.70 ± 0.03
CCC1=NC=C(C)CC1	-0.20 ± 0.03	2.75 ± 0.03
C=C1[C]NC(CC)CC1	1.52 ± 0.03	3.54 ± 0.03

# C[C@H]1CNC[C@@]1(O)F
CC1CNCC1=O.F	0.31 ± 0.02	1.71 ± 0.02
CC1CNC=C1O.F	0.85 ± 0.02	2.31 ± 0.02
CNCC(C)C(=O)F	-0.06 ± 0.02	3.45 ± 0.02
CC1CNC=C1F.O	0.98 ± 0.02	3.50 ± 0.02
CC1=C(F)CNC1.O	0.94 ± 0.03	3.56 ± 0.02
CCCNCC(=O)F	-0.06 ± 0.02	3.61 ± 0.02

# O=CCSC1(O)CO1
O=CCSC(=O)CO	-1.23 ± 0.02	1.23 ± 0.02
O[C@H]1CS[C@]2(CO2)O1	-0.35 ± 0.02	1.78 ± 0.02
O=CCSCC(=O)O	-1.79 ± 0.02	2.03 ± 0.03
O=C1CO1.O=CCS	0.48 ± 0.02	2.06 ± 0.03
O=C(O)SCC1CO1	-0.96 ± 0.02	2.28 ± 0.02
COC(=O)SCC=O	-1.48 ± 0.02	2.52 ± 0.02
O/C=C/SC1(O)CO1	0.30 ± 0.02	2.88 ± 0.03

# CC1=C(O)SCC1O
Cc1ccsc1O.O	-0.03 ± 0.02	2.41 ± 0.03
CC1=CCSC1(O)O	-0.13 ± 0.02	2.55 ± 0.02
CC(=C=O)C(O)CS	0.59 ± 0.02	2.58 ± 0.02
C[C@H]1C(=O)SC[C@@H]1O	-0.74 ± 0.02	2.59 ± 0.02
C/C(O)=C(/C)C(O)=S	-0.16 ± 0.02	2.80 ± 0.02
C=C(O)C(C)C(O)=S	0.13 ± 0.02	3.08 ± 0.03